Calculated reactions, lowest barriers found (gas phase, electronic energies; products apart; closed-shell steps only)

Reactions of O=C(O)C/C=C/C1CC1

| product | barrier (kcal/mol) | reaction energy (kcal/mol) | kind |
|---|---|---|---|
| C=CCC1CC1.O=C=O | 45 ± 1 | -3 ± 1 | loss of carbon dioxide |
| C=C/C=C\CCC(=O)O | 61 ± 2 | -9 ± 1 |  |
| O=C1CCC(C2CC2)O1 | 65 ± 1 | -10 ± 1 |  |
| OC1(O)CC1C=C1CC1 | 75 ± 1 | +46 ± 1 |  |
| OC(O)=C/C=C/C1CC1 | 75 ± 1 | +21 ± 1 | [1,3] hydrogen shift |
| C/C=C/C1CC1.O=C=O | 75 ± 1 | -7 ± 1 | loss of carbon dioxide |
| O.O=C=C/C=C/C1CC1 | 76 ± 1 | +34 ± 1 | loss of water |
| O[C@@H]1C=C[C@H](C2CC2)O1 | 79 ± 1 | +17 ± 1 |  |
| C#CC1CC1.C=C(O)O | 82 ± 1 | +61 ± 1 |  |
| CC/C=C/C=C/C(=O)O | 83 ± 1 | -14 ± 1 |  |
| C=C/C=C/CCC(=O)O | 96 ± 1 | -11 ± 1 |  |


Reactions of C=C(O)C1CC1

| product | barrier (kcal/mol) | reaction energy (kcal/mol) | kind |
|---|---|---|---|
| CC(=O)C1CC1 | 55 ± 1 | -13 ± 1 | [1,3] hydrogen shift |
| CCC1CC1=O | 66 ± 1 | +8 ± 1 |  |
| C#CC1CC1.O | 84 ± 1 | +31 ± 1 | loss of water |
| C[C@@]1(O)[C@@H]2C[C@@H]21 | 84 ± 1 | +21 ± 1 |  |
| C[C@]1(O)[C@@H]2C[C@@H]21 | 84 ± 1 | +21 ± 1 |  |
| C=C=C1CC1.O | 91 ± 1 | +40 ± 1 | loss of water |


Reactions of C=C(C1CC1)P(C)C

| product | barrier (kcal/mol) | reaction energy (kcal/mol) | kind |
|---|---|---|---|
| C=C(C)C(=C)P(C)C | 73 ± 2 | -10 ± 1 |  |


Reactions of N#CC/C=C(/CCl)C1CC1

| product | barrier (kcal/mol) | reaction energy (kcal/mol) | kind |
|---|---|---|---|
| C=CC/C(=C\CC#N)CCl | 62 ± 2 | -5 ± 1 |  |
| C#N.C=CC(CCl)=C1CC1 | 69 ± 1 | +36 ± 1 | loss of hydrogen cyanide |
| N=C1CC1C(CCl)=C1CC1 | 78 ± 1 | +46 ± 1 |  |
| ClC/C(=C/C1C=N1)C1CC1 | 79 ± 2 | +42 ± 1 |  |


Reactions of C/C=C(/C1CC1)C1CO1

| product | barrier (kcal/mol) | reaction energy (kcal/mol) | kind |
|---|---|---|---|
| C=C/C(=C\CO)C1CC1 | 48 ± 2 | -12 ± 1 |  |


Reactions of CC#C/C=C(\CO)C1CC1

| product | barrier (kcal/mol) | reaction energy (kcal/mol) | kind |
|---|---|---|---|
| CC=C=C/C(=C\O)C1CC1 | 53 ± 1 | -3 ± 1 | [1,5] hydrogen shift |
| C=C/C=C(/CO)CC#CC | 60 ± 2 | -6 ± 1 |  |
| C=C(C=C=C(C)O)C1CC1 | 71 ± 1 | 0 ± 1 | [1,5] shift of a group |
| CC#CCC1(C2CC2)CO1 | 72 ± 1 | +11 ± 1 |  |
| CC1=C=CC(C2CC2)CO1 | 83 ± 1 | +16 ± 1 |  |


Reactions of O=[N+]([O-])/C=C(\c1ccc(Cl)cc1)C1CC1

| product | barrier (kcal/mol) | reaction energy (kcal/mol) | kind |
|---|---|---|---|
| [O-][N+]1=CC(C2CC2)=C2C=CC(Cl)=CC2O1 | 35 ± 1 | +23 ± 1 | ring closure (ring of 6) |
| [O-][N+]1=CC(c2ccc(Cl)cc2)(C2CC2)O1 | 39 ± 1 | +16 ± 1 | ring closure (ring of 4) |
| O=NO/C=C(\c1ccc(Cl)cc1)C1CC1 | 55 ± 1 | -3 ± 1 | [1,2] shift of a group |


Reactions of FC(F)/C(=C\c1cccs1)C1CC1

| product | barrier (kcal/mol) | reaction energy (kcal/mol) | kind |
|---|---|---|---|
| C=C(C)/C(=C/c1cccs1)C(F)F | 72 ± 2 | -8 ± 1 |  |
| FC(F)/C(=C\C=C=CC=S)C1CC1 | 109 ± 1 | +47 ± 1 |  |